Computed reactions, easiest found (gas phase, no zero-point energy; reactants and products apart; closed-shell steps only; machine-learned potential)

**NSC(O)[SiH3]**

| product | barrier (kcal/mol) | reaction energy (kcal/mol) |
|---|---|---|
| N[SiH3].OC=S | 33 ± 1 | -17 ± 1 |
| N.OC([SiH3])=S | 55 ± 1 | -6 ± 1 |
| NSC1O[SiH2]1.[H][H] | 64 ± 1 | 22 ± 1 |
| NSC(=O)[SiH3].[H][H] | 91 ± 1 | 17 ± 1 |

**C/C(=C/O)C(=O)CO**

| product | barrier (kcal/mol) | reaction energy (kcal/mol) |
|---|---|---|
| C/C(C=O)=C(/O)CO | 6 ± 1 | 5 ± 1 |
| C/C(C=O)=C/O.C=O | 109 ± 1 | 26 ± 1 |

**C/C=C1\C(=S)CC(=O)\C1=C/N**

| product | barrier (kcal/mol) | reaction energy (kcal/mol) |
|---|---|---|
| C/C=C1\C(=S)CC(O)=C1C=N | 10 ± 1 | 6 ± 1 |
| C=CC1=C(S)CC(=O)/C1=C\N | 25 ± 1 | 2 ± 1 |
| N/C=C1\C(=O)CC2=C1CCS2 | 57 ± 1 | -12 ± 1 |

**C1=NN=CON=1**

| product | barrier (kcal/mol) | reaction energy (kcal/mol) |
|---|---|---|
| N#C/N=N\C=O | 2 ± 1 | -59 ± 1 |

**CC1(C)C(=S)[C@]2(C)CC[C@H]1O2**

| product | barrier (kcal/mol) | reaction energy (kcal/mol) |
|---|---|---|
| CC1=CCC(C(C)(C)C=S)O1 | 64 ± 1 | 17 ± 1 |
| CC(C)C(=S)C1(C)CC=CO1 | 72 ± 1 | 17 ± 1 |
| CC1(C)C=CCC(C)(O)C1=S | 79 ± 1 | 6 ± 1 |

**CC#C[C@H]1CNC[C@@H](O)O1**

| product | barrier (kcal/mol) | reaction energy (kcal/mol) |
|---|---|---|
| CC#CC(O)CNCC=O | 50 ± 1 | 8 ± 1 |
| C=C=C=CCNCC(O)O | 75 ± 1 | 20 ± 1 |
| CC1=C[C@H]2CNC[C@@H](O1)O2 | 80 ± 1 | -29 ± 1 |
| CC#CC1C[NH2+]C[C-](O)O1 | 85 ± 1 | 74 ± 1 |
| CC#CC(CNC)OC=O | 87 ± 1 | -2 ± 1 |
| CC#C[C@H]1CN2C[C@@]2(O)O1.[H][H] | 89 ± 1 | 48 ± 1 |
| C=NCC(O)C#CC.[CH]O | 100 ± 1 | 91 ± 1 |

**CCC(C=N)CNOC**

| product | barrier (kcal/mol) | reaction energy (kcal/mol) |
|---|---|---|
| CCC(C=N)C=N.CO | 59 ± 1 | -20 ± 1 |
| CC/C(=C/N)CNOC | 71 ± 1 | -1 ± 1 |
| C/C=C/CNOC.C=N | 82 ± 2 | 28 ± 1 |

**C=NC(C)C(=C/N)/C=N/C**

| product | barrier (kcal/mol) | reaction energy (kcal/mol) |
|---|---|---|
| C=NC(C)/C(C=N)=C/NC | 11 ± 1 | 2 ± 1 |
| CC1=NCN(C)C/C1=C\N | 78 ± 1 | -12 ± 1 |

**C=NC/C=N\O.CSN1C2=CC21**

| product | barrier (kcal/mol) | reaction energy (kcal/mol) |
|---|---|---|
| C=NC/C=N\OC1=[N+](SC)[CH-]C1 | 30 ± 1 | -35 ± 1 |
| C=NC/C=N\OC1[C-]2C1[NH+]2SC | 32 ± 1 | -3 ± 1 |

**NO[C@]1(N)C[C@@H](F)[C@@H]2ON21**

| product | barrier (kcal/mol) | reaction energy (kcal/mol) |
|---|---|---|
| NC1=N[C@@H](O[NH2+][O-])[C@H](F)C1 | 44 ± 2 | -10 ± 1 |
| NO[C@]1(N)C[C@@H](F)C=[N+]1[O-] | 58 ± 2 | -8 ± 1 |
| F.NO[C@]1(N)C=C[C@@H]2ON21 | 65 ± 1 | 19 ± 1 |

**C1[SiH2]S1.FC1=C(S)CO1**

| product | barrier (kcal/mol) | reaction energy (kcal/mol) |
|---|---|---|
| FC1=C(S)CO[SiH2]CS1 | 25 ± 1 | -60 ± 1 |

**C/C=C(/N)CC.CC1C=NN=C1**

| product | barrier (kcal/mol) | reaction energy (kcal/mol) |
|---|---|---|
| CCC(=N)[C@H](C)[C@@H]1NN=C[C@H]1C | 14 ± 1 | -26 ± 1 |
| CCC(=N)[C@H](C)N1C[C@@H](C)C=N1 | 37 ± 1 | -20 ± 1 |